Calculated reactions, lowest barriers found (gas phase, electronic energies; reactants and products apart; closed-shell steps only; machine-learned potential)

BC1=C(Cl)CC1C

| product | barrier (kJ/mol) | reaction energy (kJ/mol) | kind |
|---|---|---|---|
| B/C(=C\C)C(=C)Cl | 133 ± 2 | -16 ± 2 | ring opening |

C=C[C@]1(ON)C[C@@H]1N=S

| product | barrier (kJ/mol) | reaction energy (kJ/mol) | kind |
|---|---|---|---|
| C=C=C(C/C=N/S)ON | 139 ± 9 | -36 ± 9 |  |

CN1NCN2CC=C21

| product | barrier (kJ/mol) | reaction energy (kJ/mol) | kind |
|---|---|---|---|
| C=CC1=NCNN1C | 85 ± 2 | -137 ± 2 | ring opening |

OC1C=CC1(F)F

| product | barrier (kJ/mol) | reaction energy (kJ/mol) | kind |
|---|---|---|---|
| O/C=C/C=C(F)F | 146 ± 2 | -24 ± 2 | ring opening |
| O[C@H]1C(F)=C[C@H]1F | 236 ± 2 | +26 ± 2 | [1,3] shift of a group |
| O/C=C\C=C(F)F | 256 ± 9 | -25 ± 2 | ring opening |
| C=CC(F)(F)C=O | 334 ± 9 | -38 ± 2 |  |
| F.OC1=CC=C1F | 338 ± 2 | +234 ± 2 | loss of hydrogen fluoride |

CS[Si]1(S)NCCC=C1S

| product | barrier (kJ/mol) | reaction energy (kJ/mol) | kind |
|---|---|---|---|
| CS[Si]1(S)NCCCC1=S | 261 ± 3 | +8 ± 3 | [1,3] hydrogen shift |
| CS[Si]1(S)[NH2+]CC=C[C-]1S | 262 ± 3 | +162 ± 3 | hydrogen shift |
| CS[Si]1=C(S)C=CCN1.S | 276 ± 3 | +287 ± 3 | loss of hydrogen sulfide |
| CS[Si]1=NCCC=C1S.S | 311 ± 3 | +310 ± 3 | loss of hydrogen sulfide |
| CSC1=CCCN[Si]1(S)S | 324 ± 3 | -4 ± 3 |  |
| C=N[Si](S)(SC)/C(S)=C\C | 439 ± 3 | +98 ± 3 |  |

C#CCO[SiH2]CC=C

| product | barrier (kJ/mol) | reaction energy (kJ/mol) | kind |
|---|---|---|---|
| C=C=C.C=CC[SiH]=O | 189 ± 2 | +79 ± 2 |  |
| C=CC[SiH]1C=CCO1 | 243 ± 2 | -179 ± 2 |  |
| C[C@H]1C=C2CO[Si@@H]2C1 | 247 ± 2 | -74 ± 2 |  |
| C#CC=O.C=CC[SiH3] | 333 ± 2 | +187 ± 2 |  |

CC/C(=C(/C)Cl)C(C)C

| product | barrier (kJ/mol) | reaction energy (kJ/mol) | kind |
|---|---|---|---|
| C=C=C(CC)C(C)C.Cl | 270 ± 3 | +126 ± 3 | loss of hydrogen chloride |
| CC(C)C1(C(C)Cl)CC1 | 347 ± 9 | +31 ± 3 |  |

CC#CC(C)(C)Cl

| product | barrier (kJ/mol) | reaction energy (kJ/mol) | kind |
|---|---|---|---|
| CC(C)=C=C(C)Cl | 203 ± 2 | +1 ± 2 | [1,3] shift of a group |
| C=C=C=C(C)C.Cl | 215 ± 2 | +110 ± 2 | loss of hydrogen chloride |
| CC1=C(Cl)C1(C)C | 250 ± 9 | +83 ± 2 |  |
| CC#CC(C)CCl | 290 ± 2 | +4 ± 2 |  |

C/C=N/[C@H](C)[C@@H](N=C=S)NC

| product | barrier (kJ/mol) | reaction energy (kJ/mol) | kind |
|---|---|---|---|
| C/C=N/C(C)=C\NC.N#CS | 127 ± 3 | +133 ± 3 |  |

C=C[SiH2]OCCC#N

| product | barrier (kJ/mol) | reaction energy (kJ/mol) | kind |
|---|---|---|---|
| CC1N=C=CCO[SiH2]1 | 245 ± 2 | +100 ± 2 |  |
| C=CC#N.C=C[SiH2]O | 270 ± 2 | +57 ± 2 |  |
| C=C[SiH]1N=CCCO1 | 270 ± 2 | -74 ± 2 |  |
| C=CC1=N[SiH2]OCC1 | 326 ± 2 | -62 ± 2 |  |
| C[C@H]1[SiH2]OC[C@@H]1C#N | 347 ± 3 | -63 ± 2 |  |
| N=C1CC=[SiH]OCC1 | 355 ± 3 | +72 ± 2 |  |
| N#CC1CC[SiH2]OC1 | 372 ± 2 | -81 ± 2 |  |

FC(F)(F)O[SiH2]OCCCl

| product | barrier (kJ/mol) | reaction energy (kJ/mol) | kind |
|---|---|---|---|
| C=CO[SiH2]OC(F)(F)F.Cl | 274 ± 3 | +67 ± 3 | loss of hydrogen chloride |
| C=CCl.O[SiH2]OC(F)(F)F | 299 ± 3 | +60 ± 3 |  |
| FC(F)(F)O[SiH3].O=CCCl | 304 ± 3 | +210 ± 3 |  |
| CCO[SiH](Cl)OC(F)(F)F | 335 ± 3 | -173 ± 3 |  |
| CCCl.O=[SiH]OC(F)(F)F | 358 ± 3 | +98 ± 3 |  |

C=C(Cl)C(=O)S.CCP(O)CS

| product | barrier (kJ/mol) | reaction energy (kJ/mol) | kind |
|---|---|---|---|
| C=C(Cl)C(O)(S)SCP(O)CC | 150 ± 4 | -15 ± 4 | addition |
| CCP(CS)OCC(Cl)C(=O)S | 199 ± 4 | -53 ± 4 | addition |
| CC(C/C(Cl)=C(\O)S)P(O)CS | 244 ± 4 | -42 ± 4 | addition |